Lowest calculated barriers found (gas phase, no zero-point energy; products apart, ions in contact)

COC(OC(N)=O)[SiH2]C

| product | barrier (kcal/mol) | reaction energy (kcal/mol) |
|---|---|---|
| CO[C@@H]1O[C@@H](N)O[Si@H]1C | 48.7 ± 0.7 | -12.9 ± 0.6 |
| COC(OC(=N)O)[SiH2]C | 52.3 ± 0.6 | +20.9 ± 0.6 |
| COC(O)[SiH2]C.N=C=O | 55.8 ± 0.6 | +22.9 ± 0.6 |
| CO/C=[SiH]/C.NC(=O)O | 57.6 ± 0.7 | +35.7 ± 0.6 |
| CO[C@@H]1OC(=O)N[Si@H]1C.[H][H] | 59.8 ± 0.7 | -0.5 ± 0.6 |
| COC(N)=O.C[SiH2]C=O | 81.2 ± 0.6 | +13.5 ± 0.6 |

C=CC(=C)C(C)CO

| product | barrier (kcal/mol) | reaction energy (kcal/mol) |
|---|---|---|
| CC(CO)C1=CCC1 | 46.8 ± 0.4 | +10.0 ± 0.3 |
| C=C1[C@H](C)CO[C@@H]1C | 60.6 ± 0.3 | -9.3 ± 0.3 |
| C=CC(=C)C(=C)C.O | 73.0 ± 0.3 | +10.2 ± 0.3 |
| C/C=C1\COCC1C | 76.2 ± 0.3 | -7.2 ± 0.3 |
| C=C[C@@H]1COC[C@H]1C | 76.4 ± 0.3 | -5.2 ± 0.3 |
| C=CC(=C)CC.C=O | 92.9 ± 0.3 | +19.4 ± 0.3 |

CP(Br)C=C=O

| product | barrier (kcal/mol) | reaction energy (kcal/mol) |
|---|---|---|
| C/P=C\C(=O)Br | 41.1 ± 0.4 | +17.1 ± 0.4 |
| CC(=O)/C=P/Br | 59.2 ± 0.4 | +3.8 ± 0.4 |
| C#CO.C=PBr | 68.2 ± 0.4 | +66.6 ± 0.4 |

CC/C(N)=C(/O)C(C)Br

| product | barrier (kcal/mol) | reaction energy (kcal/mol) |
|---|---|---|
| C/C=C(\O)C(=[NH2+])CC.[Br-] | 11.6 ± 0.7 | -0.2 ± 0.6 |
| C/C=C([NH3+])/C(O)=C/C.[Br-] | 77.7 ± 0.6 | +11.2 ± 0.7 |
| CCC(N)=C=C(C)Br.O | 85.6 ± 0.6 | +29.1 ± 0.6 |

CCC(C)(Br)CC

| product | barrier (kcal/mol) | reaction energy (kcal/mol) |
|---|---|---|
| Br.C/C=C(/C)CC | 44.5 ± 0.5 | +22.2 ± 0.6 |
| Br.C=C(CC)CC | 45.2 ± 0.5 | +23.4 ± 0.5 |
| CCC(C)(C)CBr | 61.9 ± 0.5 | +1.5 ± 0.5 |
| CCC(CC)CBr | 63.8 ± 0.5 | +3.8 ± 0.5 |
| C=C.CCC(C)Br | 122.7 ± 0.5 | +27.3 ± 0.5 |

CCO/C=C(/C)[SiH2]P

| product | barrier (kcal/mol) | reaction energy (kcal/mol) |
|---|---|---|
| C=C.CC(C=O)[SiH2]P | 48.7 ± 0.6 | +11.3 ± 0.6 |
| CCC(C)(C=O)[SiH2]P | 71.8 ± 0.6 | -14.0 ± 0.6 |

ClC12CCC1=COC2

| product | barrier (kcal/mol) | reaction energy (kcal/mol) |
|---|---|---|
| ClC1OCC2=C1CC2 | 34.3 ± 0.6 | +2.8 ± 0.6 |
| Cl[C@@]12[CH-][O+]=C[C@H]1CC2 | 67.7 ± 0.6 | +54.5 ± 0.6 |

O=C1C2CN(C2)C1S

| product | barrier (kcal/mol) | reaction energy (kcal/mol) |
|---|---|---|
| O=C1C2C[NH+](C2)C1[S-] | 36.9 ± 0.6 | +17.1 ± 0.6 |
| O[C@@]12S[C@@H]1N1CC2C1 | 37.2 ± 0.6 | +18.7 ± 0.6 |
| O[C]C1CN(C=S)C1 | 62.0 ± 0.6 | +39.3 ± 0.6 |
| O=C1SC1N1CCC1 | 80.1 ± 0.6 | -0.6 ± 0.6 |